Lowest calculated barriers found (gas phase, electronic energies; products apart; from a machine-learned potential)

From C/C=C(\S)SC(C)(C)C

| product | barrier (kcal/mol) | reaction energy (kcal/mol) |
|---|---|---|
| C=C(C)C.CCC(=S)S | 43.4 ± 0.6 | 15.8 ± 0.6 |
| CCC(=S)SC(C)(C)C | 52.9 ± 0.6 | -8.3 ± 0.6 |
| C=CC(=S)SC(C)(C)C.[H][H] | 56.2 ± 0.6 | 28.3 ± 0.6 |
| C=C(C)C.CC=C(S)S | 63.8 ± 0.6 | 23.3 ± 0.6 |
| CC(C(=S)S)C(C)(C)C | 66.6 ± 2.1 | -6.1 ± 0.6 |

From CC#CC(N)F

| product | barrier (kcal/mol) | reaction energy (kcal/mol) |
|---|---|---|
| CC#CC=N.F | 41.7 ± 0.4 | 12.2 ± 0.4 |
| CC(F)=C=CN | 49.3 ± 0.5 | 3.7 ± 0.4 |
| C=C=C=CN.F | 54.1 ± 0.5 | 23.0 ± 0.4 |
| C#CC.N=CF | 84.3 ± 0.4 | 18.6 ± 0.4 |
| C=C[C-]1[NH2+]C1F | 85.9 ± 0.4 | 49.5 ± 0.4 |

From CO/C(F)=C/CF

| product | barrier (kcal/mol) | reaction energy (kcal/mol) |
|---|---|---|
| C=CC(F)(F)OC | 52.1 ± 0.5 | -12.6 ± 0.5 |
| C=[O+][C-](F)CCF | 65.1 ± 0.5 | 50.1 ± 0.5 |
| CC(CF)C(=O)F | 71.6 ± 0.5 | -33.7 ± 0.5 |
| C=C=C(F)OC.F | 79.4 ± 0.5 | 30.8 ± 0.5 |

From CN(C)CN1CN1

| product | barrier (kcal/mol) | reaction energy (kcal/mol) |
|---|---|---|
| [CH2-]/[NH+]=N/CN(C)C | 44.4 ± 0.5 | 3.4 ± 0.5 |